Calculated reaction path (electronic energies, gas phase; from a machine-learned potential, ±3 kJ/mol)

O=C(O)Cc1ccccc1.[O-]O → OO.[O-]/C(O)=C/c1ccccc1 (hydrogen transfer between molecules)

21
reactant, positions in Å
C -1.75 2.22 -0.30
C -1.70 0.85 -0.07
C -0.51 0.22 0.29
C 0.64 1.00 0.44
C 0.59 2.37 0.21
C -0.60 2.99 -0.16
C -0.44 -1.26 0.54
C -0.34 -2.08 -0.69
O -0.94 -3.11 -0.92
O 0.52 -1.57 -1.61
H -2.69 2.69 -0.57
H -2.60 0.25 -0.18
H 1.55 0.48 0.75
H 1.49 2.96 0.33
H -0.63 4.05 -0.33
H -1.31 -1.62 1.09
H 0.51 -1.45 1.13
H 0.53 -2.23 -2.32
O 2.15 -1.41 1.67
O 2.37 -2.61 0.81
H 2.70 -2.18 0.02

21
transition state, 4 kJ/mol above the reactant
C -1.75 2.26 -0.25
C -1.72 0.89 -0.03
C -0.52 0.23 0.24
C 0.66 0.99 0.30
C 0.62 2.36 0.07
C -0.58 3.01 -0.20
C -0.48 -1.25 0.48
C -0.25 -2.08 -0.70
O -0.78 -3.14 -0.97
O 0.70 -1.58 -1.55
H -2.70 2.75 -0.46
H -2.63 0.31 -0.08
H 1.58 0.48 0.56
H 1.54 2.93 0.13
H -0.60 4.08 -0.37
H -1.38 -1.60 0.97
H 0.54 -1.44 1.21
H 0.77 -2.26 -2.23
O 1.78 -1.53 1.83
O 2.27 -2.66 1.01
H 2.46 -2.20 0.18

21
product, -64 kJ/mol relative to the reactant
C -1.68 2.34 0.13
C -1.73 0.96 0.10
C -0.62 0.16 -0.27
C 0.55 0.87 -0.61
C 0.60 2.25 -0.59
C -0.51 3.01 -0.22
C -0.78 -1.27 -0.25
C 0.08 -2.28 -0.71
O -0.16 -3.48 -0.89
O 1.41 -1.89 -0.96
H -2.56 2.90 0.42
H -2.65 0.45 0.38
H 1.44 0.31 -0.90
H 1.52 2.75 -0.86
H -0.46 4.09 -0.20
H -1.78 -1.64 -0.05
H 0.22 -1.22 1.69
H 1.79 -2.71 -1.28
O 0.95 -1.07 2.32
O 1.90 -2.10 1.91
H 1.99 -1.88 0.96

Changing bonds at start, saddle and product (Å; atoms numbered as listed): C7-H17 1.14, 1.26, 2.19; H17-O19 1.72, 1.39, 0.98


CSC#C/C(P)=C(/C)NO → CSC(O)=C=C(P)C(C)=N ([1,5] shift of a group)

20
reactant, positions in Å
C -0.08 4.32 -0.28
S -0.56 3.12 -1.55
C -0.10 1.69 -0.80
C 0.19 0.63 -0.27
C 0.54 -0.59 0.35
P 1.88 -0.59 1.59
C -0.09 -1.74 -0.00
C 0.15 -3.09 0.58
N -0.99 -1.70 -1.07
O -2.09 -2.58 -0.89
H 1.01 4.37 -0.20
H -0.53 4.06 0.67
H -0.46 5.28 -0.62
H 2.79 0.23 0.87
H 1.42 0.50 2.37
H -0.74 -3.43 1.10
H 0.35 -3.81 -0.21
H 0.98 -3.08 1.28
H -1.36 -0.77 -1.22
H -2.08 -3.11 -1.69

20
transition state, 175 kJ/mol above the reactant
C -0.64 4.08 0.11
S -1.47 2.76 -0.81
C -0.53 1.46 -0.37
C 0.18 0.50 -0.10
C 0.78 -0.70 0.18
P 1.99 -0.83 1.53
C 0.18 -1.88 -0.42
C 0.62 -3.23 0.07
N -0.75 -1.82 -1.32
O -2.69 -0.12 -0.35
H 0.38 4.19 -0.22
H -0.68 3.87 1.18
H -1.20 4.99 -0.11
H 3.04 -1.43 0.80
H 2.50 0.48 1.43
H 0.05 -4.00 -0.44
H 1.68 -3.39 -0.14
H 0.48 -3.32 1.14
H -0.91 -0.85 -1.59
H -2.78 -1.06 -0.56

20
product, -136 kJ/mol relative to the reactant
C -0.77 3.87 0.16
S -1.10 2.41 -0.86
C -1.03 1.17 0.37
C -0.25 0.13 0.23
C 0.53 -0.92 0.04
P 2.13 -1.07 0.93
C 0.07 -2.06 -0.82
C 0.63 -3.42 -0.51
N -0.74 -1.92 -1.79
O -1.90 1.37 1.41
H 0.23 3.82 0.58
H -1.52 3.95 0.95
H -0.85 4.73 -0.50
H 2.96 -1.11 -0.21
H 2.31 0.31 1.15
H 0.19 -4.14 -1.18
H 1.72 -3.43 -0.64
H 0.43 -3.69 0.52
H -1.02 -0.95 -1.88
H -1.77 0.65 2.05

Bond lengths, start to saddle to product (Å; atoms in order): N9-O10 1.42, 2.76, 4.74; C3-O10 4.71, 2.68, 1.37


C[Si](C)(C)c1cccc(S)c1 → C[Si](C)(C)C1=CC=CC(=S)C1 ([1,3] hydrogen shift)

25
reactant, positions in Å
C -0.52 -1.45 0.53
C -0.37 -0.07 0.38
C -1.18 0.77 1.16
C -2.10 0.25 2.06
C -2.23 -1.13 2.20
C -1.44 -1.98 1.43
Si 0.85 0.66 -0.84
C 1.70 -0.72 -1.76
C -0.08 1.75 -2.04
C 2.11 1.69 0.08
S -1.67 -3.72 1.64
H 0.08 -2.12 -0.07
H -1.09 1.85 1.07
H -2.71 0.90 2.66
H -2.95 -1.54 2.90
H 2.26 -1.36 -1.09
H 2.41 -0.31 -2.49
H 0.98 -1.34 -2.30
H 0.60 2.23 -2.75
H -0.81 1.17 -2.61
H -0.62 2.54 -1.52
H 2.68 1.07 0.78
H 1.63 2.48 0.66
H 2.81 2.16 -0.61
H -0.67 -4.10 0.83

25
transition state, 269 kJ/mol above the reactant
C -0.76 -1.49 0.40
C -0.40 -0.10 0.37
C -1.09 0.74 1.22
C -2.17 0.27 2.01
C -2.50 -1.07 2.09
C -1.70 -1.97 1.39
Si 0.90 0.56 -0.81
C 1.72 -0.88 -1.66
C 0.06 1.66 -2.07
C 2.15 1.54 0.17
S -1.35 -3.61 1.73
H -0.80 -2.00 -0.56
H -0.86 1.80 1.26
H -2.72 0.98 2.61
H -3.26 -1.42 2.78
H 2.19 -1.56 -0.94
H 2.50 -0.53 -2.35
H 1.01 -1.47 -2.25
H 0.79 2.07 -2.77
H -0.68 1.10 -2.64
H -0.44 2.49 -1.58
H 2.65 0.91 0.90
H 1.67 2.36 0.70
H 2.91 1.97 -0.49
H -0.15 -2.67 0.79

25
product, 100 kJ/mol relative to the reactant
C -0.71 -1.61 0.38
C -0.41 -0.13 0.35
C -1.15 0.69 1.13
C -2.20 0.20 1.99
C -2.44 -1.12 2.15
C -1.64 -2.11 1.46
Si 0.92 0.55 -0.79
C 1.79 -0.86 -1.63
C 0.11 1.65 -2.06
C 2.13 1.55 0.23
S -1.75 -3.71 1.82
H -1.18 -1.87 -0.58
H -0.97 1.76 1.11
H -2.78 0.91 2.55
H -3.19 -1.48 2.83
H 2.30 -1.51 -0.91
H 2.55 -0.48 -2.32
H 1.10 -1.48 -2.20
H 0.85 2.07 -2.74
H -0.62 1.10 -2.65
H -0.41 2.48 -1.58
H 2.63 0.92 0.97
H 1.63 2.36 0.76
H 2.89 2.00 -0.41
H 0.21 -2.20 0.40

Changing bonds at start, saddle and product (Å; atoms numbered as listed): S11-H25 1.34, 1.80, 2.84; C1-H25 2.67, 1.39, 1.09